Retro-[4+2] cycloaddition: 6 computed examples (gas phase, electronic energies; products apart; closed-shell steps only)

reaction energy in kJ/mol
O=c1oc(Br)c[nH]c1=S>>N=CC(=O)Br.O=C=C=S  256 ± 9
CC1=CN(C)NCC1S>>C/N=C/C(C)=C/S.C=N  62 ± 3
CC1=C(N)CSCS1>>C=C(N)C(C)=S.C=S  152 ± 3
N#CC1(F)N=C=CCN1O>>C=CC#N.N#C/C(F)=N\O  -122 ± 3
CC1=CCOC(C)(F)O1>>C=CC(C)=O.CC(=O)F  31 ± 3
CC1(C)CPC=CC1N>>C=C(C)C.N/C=C/C=P  145 ± 3